Computed reactions, easiest found (gas phase, electronic energies; products apart; from a machine-learned potential, ±3 kJ/mol)

reactant: C=N[C@]1(C)OCN[C@@H]1O
product: C/N=C(/C)OCNC=O
barrier: 179 kJ/mol
reaction energy: -46 kJ/mol

reactant: C=N[C@]1(C)OCN[C@@H]1O
product: C/N=C(\C)OCNC=O
barrier: 182 kJ/mol
reaction energy: -48 kJ/mol

reactant: C=N[C@]1(C)OCN[C@@H]1O
product: C=NC(C)(C=O)OCN
barrier: 197 kJ/mol
reaction energy: 48 kJ/mol

reactant: C=N[C@]1(C)OCN[C@@H]1O
product: C=N[C@H](O)[C@@](C)(O)N=C
barrier: 208 kJ/mol
reaction energy: 15 kJ/mol

reactant: C=N[C@]1(C)OCN[C@@H]1O
product: C/N=C(\C)C(O)NC=O
barrier: 223 kJ/mol
reaction energy: -74 kJ/mol

reactant: C=N[C@]1(C)OCN[C@@H]1O
product: C=NC1(C)C=NCO1.O
barrier: 243 kJ/mol
reaction energy: 39 kJ/mol